Computed reactions, easiest found (electronic energies, gas phase; products apart; closed-shell steps only; ±0.5 kcal/mol)

# NOC1C(O)=C1F
1. N.O=C=C(F)C=O; barrier 29.2 kcal/mol, reaction energy -65.9 kcal/mol
2. NO.O=C1C=C1F; barrier 41.2 kcal/mol, reaction energy -2.2 kcal/mol
3. N=O.OC1=CC1F; barrier 46.5 kcal/mol, reaction energy 14.4 kcal/mol
4. N=O.OC1C=C1F; barrier 50.0 kcal/mol, reaction energy 24.4 kcal/mol

---

# NC(C(=O)NCC=O)c1ccco1
1. N/C(=C(/O)NCC=O)c1ccco1; barrier 67.9 kcal/mol, reaction energy 15.3 kcal/mol
2. C=NC(=O)C(N)c1ccco1.[C-]#[O+].[H][H]; barrier 85.4 kcal/mol, reaction energy 45.4 kcal/mol
3. N=CC(=O)NCC=O.c1ccoc1; barrier 88.9 kcal/mol, reaction energy 20.9 kcal/mol
4. NCc1ccco1.O=C=NCC=O; barrier 98.6 kcal/mol, reaction energy 19.6 kcal/mol

---

# NCC(=O)NCCl
1. C=NC(=O)CN.Cl; barrier 38.0 kcal/mol, reaction energy 29.1 kcal/mol
2. OC1(NCCl)CN1; barrier 67.5 kcal/mol, reaction energy 37.0 kcal/mol
3. N/C=C(/O)NCCl; barrier 68.5 kcal/mol, reaction energy 22.8 kcal/mol
4. N=C(CN)OCCl; barrier 80.5 kcal/mol, reaction energy 19.3 kcal/mol
5. N/C=C(/[O-])[NH2+]CCl; barrier 82.9 kcal/mol, reaction energy 43.4 kcal/mol
6. CN.O=C=NCCl; barrier 95.1 kcal/mol, reaction energy 24.6 kcal/mol